Isomers, calculated energies in eV (electronic energies, gas phase; best shapes found; ±0.02 eV)

CCC1(C(C)=S)NCNO1  0.00
C=NC(CC)(ON)C(C)=S  0.71
C=C1SN(C)C1(CC)ON  1.30

NC1=NC/C1=N/O  0.00
N=C1NC/C1=N/O  0.08
C=C(N=O)C(=N)N  0.20
NC1=C(N=O)CN1  0.70
N=C1[NH2+]C/C1=N\[O-]  1.62
N=C1[NH2+]C/C1=N/[O-]  1.68
NC1=[NH+][CH-]/C1=N\O  2.27